Lowest calculated barriers found (gas phase, electronic energies; relative to separate molecules; products apart, ions in contact; closed-shell steps only; from a machine-learned potential)

product, barrier, reaction energy (kJ/mol)

**[BH3-]CC=[N+](C)C**
BCCN(C)C	17 ± 2	-36 ± 2  ([1,3] hydrogen shift)
BC(C)N(C)C	59 ± 2	-26 ± 2

---

**CCC(C)=C=C(C)C(=O)Br**
C=C(CC)C1=C(C)C1(O)Br	264 ± 3	127 ± 3
C/C=C(C)/C=C(/C)C(=O)Br	267 ± 3	-30 ± 3  ([1,3] hydrogen shift)
C=C.CC#CC(C)C(=O)Br	269 ± 3	140 ± 3  (loss of ethylene)
C=C(/C=C(/C)C(=O)Br)CC	282 ± 3	-21 ± 3  ([1,3] hydrogen shift)

---

**C[C@@]1(S)OCNC[C@H]1CO**
CC(=S)C(CO)CNCO	163 ± 3	39 ± 3
C=C(S)C(CO)CNCO	291 ± 3	67 ± 3
CC(=S)OCNCCCO	346 ± 3	42 ± 3
C.OCC1CNCOC1=S	371 ± 9	40 ± 3  (loss of methane)
C=O.CC1(S)CCNCO1	418 ± 3	77 ± 3  (loss of formaldehyde)

---

**CC1=CC1(C)N.O=C1S/C1=N/S**
C[C@@]1([C@@]2(N=S)SC2=O)C[C@]1(C)N	82 ± 4	-165 ± 9  (addition)
C[C@@H]1[C@@H](S/N=C2/SC2=O)[C@]1(C)N	206 ± 4	-204 ± 4  (addition)

---

**C/C=N\OC.CCCNCO**
CCCNCOC(C)NOC	208 ± 3	-20 ± 3  (addition)

---

**CC1(C)C[C@@H](O)N[C@H]1Br**
CC1(C)C=[NH+]C(O)C1.[Br-]	89 ± 3	27 ± 3  (dissociation)
CC(C)(CC=O)C(N)Br	194 ± 3	36 ± 3
CC1(C)CC=NC1Br.O	252 ± 3	68 ± 3  (loss of water)
CC1(C)C=CNC1Br.O	268 ± 3	74 ± 3  (loss of water)
CC1(C)CC(=O)NC1Br.[H][H]	340 ± 3	41 ± 3  (loss of hydrogen)

---

**C=C(SC)C(C)=O**
CSC1=C(C)OC1	211 ± 2	99 ± 2  (ring closure (ring of 4))
C=C(O)C(=C)SC	283 ± 2	38 ± 2  ([1,3] hydrogen shift)
C=[S+]/C(C)=C(/C)[O-]	321 ± 9	99 ± 2  ([1,4] hydrogen shift)

---

**CNN(C)C(N)F**
CNN(C)C=N.F	115 ± 2	41 ± 2  (loss of hydrogen fluoride)
C=NC(N)F.CN	291 ± 2	2 ± 2  (loss of methylamine)
C=N.CNC(N)F	324 ± 2	-4 ± 2
CNNC.N=CF	355 ± 2	104 ± 2

---

**C=CC(C)(N=N)C(C)(C)C**
C=C(C)C.C=C/C(C)=N\N	200 ± 3	48 ± 3

---

**C=C(O)OCF.Nc1no[nH][nH]o1**
CC(O)(OCF)n1[nH]onc(N)o1	195 ± 4	-102 ± 4  (addition)

---

**C[C@@]1(Cl)CSO[C@H]1Br**
CC(Cl)(C=O)CSBr	220 ± 9	-38 ± 2
C=C1CSOC1Br.Cl	231 ± 3	86 ± 2  (loss of hydrogen chloride)
C[C@@]1(CCl)SO[C@H]1Br	244 ± 3	69 ± 2

---

**C/N=C1\SCCC1P**
CN[C@@]12P[C@@H]1CCS2	159 ± 3	45 ± 2
CN=C=C(P)CCS	292 ± 2	129 ± 2
C/N=C1\PC1CCS	297 ± 2	130 ± 2
C/N=C/C(P)CC=S	335 ± 2	111 ± 2